Calculated reactions (gas phase, electronic energies; reactants and products apart; closed-shell steps only; from a machine-learned potential)

C1C[CH:2]([OH:1])[CH2:4][SiH2:3]C1 → C(C[CH:2]=[CH2:4])C[SiH2:3][OH:1] (rearrangement): broken O1–C2, Si3–C4; formed O1–Si3; activation energy 40.9 ± 0.5 kcal/mol, energy change -11.5 ± 0.5 kcal/mol

C1C[SiH2][CH2:3][CH:2]([OH:1])C1 → C1C[SiH2][CH:3]=[CH:2]C1.[OH2:1] (loss of water): broken O1–C2, C3–H4; formed O1–H4; activation energy 67.7 ± 0.5 kcal/mol, energy change 13.4 ± 0.5 kcal/mol

C1C[CH2:3][CH:2]([OH:1])C[SiH2]1 → C1C[CH:3]=[CH:2]C[SiH2]1.[OH2:1] (loss of water): broken O1–C2, C3–H4; formed O1–H4; activation energy 69.8 ± 0.5 kcal/mol, energy change 14.5 ± 0.5 kcal/mol

C1C[SiH2][CH2:3][CH:2]([OH:1])C1 → C(C[SiH2][CH3:3])C[CH:2]=[O:1] (rearrangement): broken O1–H4, C2–C3; formed C3–H4; activation energy 84.3 ± 0.5 kcal/mol, energy change 8.1 ± 0.5 kcal/mol

C1C[CH2:3][CH:2]([OH:1])C[SiH2]1 → C(C[CH3:3])[SiH2]C[CH:2]=[O:1] (rearrangement): broken O1–H4, C2–C3; formed C3–H4; activation energy 89.5 ± 0.5 kcal/mol, energy change 7.9 ± 0.5 kcal/mol

C=C=NC1=C[O:1][CH2:2]1 → C=C=NC(C=[O:1])=[CH2:2] (ring opening): broken O1–C2; activation energy 28.2 ± 0.5 kcal/mol, energy change -27.5 ± 0.5 kcal/mol

C(=NC1=[CH:2]OC1)=[CH2:1] → C(N=C1CO[CH2:2]1)#[CH:1] ([1,5] hydrogen shift): broken C1–H3; formed C2–H3; activation energy 54.9 ± 0.5 kcal/mol, energy change 6.6 ± 0.5 kcal/mol

CC([N:3](N)[CH2:2]C#[CH:1])=[O:4] → C/C(=[N:3]\N)[O:4][CH:1]=C=[CH2:2] ([3,3] sigmatropic shift): broken C2–N3; formed C1–O4; activation energy 49.7 ± 0.6 kcal/mol, energy change 17.7 ± 0.6 kcal/mol

CC([N:3](N)[CH2:2]C#[CH:1])=[O:4] → C/C(=[N:3]/N)[O:4][CH:1]=C=[CH2:2] ([3,3] sigmatropic shift): broken C2–N3; formed C1–O4; activation energy 52.5 ± 0.6 kcal/mol, energy change 17.7 ± 0.6 kcal/mol

C#C[CH2:1][N:2](C(C)=O)[NH2:3] → C#C/[CH:1]=[N:2]\C(C)=O.[NH3:3] (loss of ammonia): broken C1–H4, N2–N3; formed N3–H4; activation energy 59.9 ± 0.6 kcal/mol, energy change -0.6 ± 0.6 kcal/mol

CC([N:4](N)[CH2:3][C:2]#[CH:1])=[O:5] → C/C(=[N:4]\N)[O:5][C:2]1=[CH:1][CH2:3]1 (rearrangement): broken C3–N4; formed C1–C3, C2–O5; activation energy 79.1 ± 0.6 kcal/mol, energy change 38.5 ± 0.6 kcal/mol

CC(=O)N(C[C:2]#[CH:1])[NH2:3] → CC(=O)N1C[C:2](=[CH2:1])[NH:3]1 (rearrangement): broken N3–H4; formed C1–H4, C2–N3; activation energy 80.5 ± 0.6 kcal/mol, energy change -6.4 ± 0.6 kcal/mol

C=[C:1]=NC(N(N)CCC)=[CH2:2] → C=[C:1]1N=C(N(N)CCC)[CH2:2]1 (ring closure (ring of 4)): formed C1–C2; activation energy 29.3 ± 0.7 kcal/mol, energy change -14.7 ± 0.7 kcal/mol

C=C(N=[C:1]=C)N(CCC)[NH2:2] → C=C([N-][CH:1]=C)[N+](CCC)=[NH:2] ([1,5] hydrogen shift): broken N2–H3; formed C1–H3; activation energy 40.7 ± 0.7 kcal/mol, energy change 16.2 ± 0.7 kcal/mol

CCCN(N)C(N=C=[CH2:1])=[CH2:2] → CCCN(N)/C(=N/C#[CH:1])[CH3:2] ([1,5] hydrogen shift): broken C1–H3; formed C2–H3; activation energy 49.0 ± 0.7 kcal/mol, energy change -4.4 ± 0.7 kcal/mol

CCCN(N)[C:3]([N:2]=C=[CH2:1])=[CH2:4] → C([CH3:1])#[N:2].CCCN(N)[C:3]#[CH:4] (fragmentation): broken N2–C3, C4–H5; formed C1–H5; activation energy 51.7 ± 0.7 kcal/mol, energy change 12.3 ± 0.7 kcal/mol

C=[C:1]=NC(N(N)CC[CH3:3])=[CH2:2] → C=[C:1]1N=C([CH3:2])N(N)CC[CH2:3]1 (rearrangement): broken C3–H4; formed C1–C3, C2–H4; activation energy 70.0 ± 0.7 kcal/mol, energy change -30.4 ± 0.7 kcal/mol

CC([SiH3])[NH2:4].c1cc(=[S:3])[n:2]([F:1])s1 → CC([SiH3])[NH:4][S:3]c1ccs[n:2]1.[FH:1] (exchange): broken F1–N2, N4–H5; formed F1–H5, S3–N4; activation energy 3.9 ± 0.8 kcal/mol, energy change -69.8 ± 0.8 kcal/mol

CC([SiH3])[NH2:3].Fn1s[cH:1][cH:2]c1=S → C[C@H]([SiH3])[NH:3][C@@H:1]1SN(F)C(=S)[CH2:2]1 (addition): broken N3–H4; formed C1–N3, C2–H4; activation energy 41.3 ± 0.8 kcal/mol, energy change -15.7 ± 0.8 kcal/mol

CC(N)[SiH3:3].Fn1s[cH:1]cc1=[S:2] → CC(N)[SiH2:3][S:2]C1=C[CH2:1]SN1F (addition): broken Si3–H4; formed C1–H4, S2–Si3; activation energy 47.7 ± 0.8 kcal/mol, energy change -40.7 ± 0.8 kcal/mol

CC(N)[SiH3:3].Fn1s[cH:1]cc1=[S:2] → C[C@@H](N)[SiH2:3][C@@H:1]1C=C([SH:2])N(F)S1 (addition): broken Si3–H4; formed C1–Si3, S2–H4; activation energy 49.4 ± 0.8 kcal/mol, energy change -24.7 ± 0.8 kcal/mol

N=C=[C:2]=CC#[CH:1].O=c1sonc1[CH:4]=[CH2:3] → N=C=[C:2]1C=C=[CH:1][CH2:3][CH:4]1c1nosc1=O ([4+2] cycloaddition): formed C1–C3, C2–C4; activation energy 19.6 ± 1.0 kcal/mol, energy change -32.9 ± 1.0 kcal/mol

C=Cc1nos[c:3]1=[O:4].N=C=C=[CH:2]C#[CH:1] → C=CC1=NOS[CH:3]1[O:4][CH:1]=C=[C:2]=C=C=N (addition): broken C2–H5; formed C1–O4, H5–C3; activation energy 57.0 ± 1.0 kcal/mol, energy change 3.6 ± 1.0 kcal/mol

C=[C:1]=[C:2]1C/[C:3](=[CH:4]/C)C(F)=N1 → C=[C:1]1[C@@:2]23C[C@@:3]2(C(F)=N3)[C@@H:4]1C (rearrangement): formed C1–C4, C2–C3; activation energy 89.4 ± 2.1 kcal/mol, energy change 48.6 ± 0.8 kcal/mol

O=[C:4]=C=[C:3]1C[C@H](F)[C@H:2]1[CH3:1] → O=[CH:4]C#[C:3]CC(F)[CH:2]=[CH2:1] (rearrangement): broken C1–H5, C2–C3; formed C4–H5; activation energy 47.7 ± 0.6 kcal/mol, energy change 3.4 ± 0.6 kcal/mol

C[C@H:1]1[C:2](=C=C=O)[CH2:3][C@@H:4]1F → C[CH:1]=[C:2]=C=C=O.F[CH:4]=[CH2:3] (retro-[2+2] cycloaddition): broken C1–C4, C2–C3; activation energy 52.0 ± 0.6 kcal/mol, energy change 30.2 ± 0.6 kcal/mol

C[C@H:1]1[C:2](=C=C=O)[CH2:3][C@@H:4]1F → C/[CH:1]=[CH:4]/F.O=C=C=[C:2]=[CH2:3] (retro-[2+2] cycloaddition): broken C1–C2, C3–C4; activation energy 52.8 ± 2.1 kcal/mol, energy change 29.8 ± 0.6 kcal/mol

CC1=C[N:1](C)[CH2:2][CH2:3][CH2:4]1 → CC(/C=[N:1]/C)=[CH2:4].[CH2:2]=[CH2:3] (retro-[4+2] cycloaddition): broken N1–C2, C3–C4; activation energy 61.8 ± 0.6 kcal/mol, energy change 35.4 ± 0.6 kcal/mol

CN1CCC[C:1](C)=[CH:2]1 → CN1CCC[CH:1](C)[C:2]1 ([1,2] hydrogen shift): broken C2–H3; formed C1–H3; activation energy 63.5 ± 0.6 kcal/mol, energy change 33.2 ± 0.6 kcal/mol

C[C:1]1=C[N:2](C)[CH2:3][CH2:4]C1 → C[CH:1](/C=[N:2]/C)C[CH:4]=[CH2:3] (rearrangement): broken N2–C3, C4–H5; formed C1–H5; activation energy 81.3 ± 0.6 kcal/mol, energy change 15.5 ± 0.6 kcal/mol

C[C@:1]1([NH2:2])[C@](F)(Br)OC[N:3]1[SiH3] → C[C:1](C(F)(Br)OC[NH:3][SiH3])=[NH:2] (rearrangement): broken C1–N3, N2–H4; formed N3–H4; activation energy 63.1 ± 0.7 kcal/mol, energy change 9.2 ± 0.7 kcal/mol

C[C@]1(N)[C@](F)(Br)O[CH2:3][N:1]1[SiH3:2] → C[C@]1(N)[C@](F)(Br)O[CH:3]=[N:1]1.[SiH4:2] (fragmentation): broken N1–Si2, C3–H4; formed Si2–H4; activation energy 79.0 ± 0.7 kcal/mol, energy change 30.5 ± 0.7 kcal/mol

C[C@@:1]1([NH2:2])N([SiH3])CO[C@@:3]1(F)Br → C[C:1](N([SiH3])CO[CH:3](F)Br)=[NH:2] (rearrangement): broken C1–C3, N2–H4; formed C3–H4; activation energy 87.2 ± 0.7 kcal/mol, energy change 6.2 ± 0.7 kcal/mol

CS/C=[C:2](/C#[CH:1])[CH2:3][OH:4] → CSC=[C:2]=C=[CH2:1].[CH2:3]=[O:4] (loss of formaldehyde): broken C2–C3, O4–H5; formed C1–H5; activation energy 51.5 ± 0.6 kcal/mol, energy change 25.6 ± 0.6 kcal/mol

C#C/[C:1](C[OH:3])=[CH:2]/SC → C#C[C:1]1([CH2:2]SC)C[O:3]1 (rearrangement): broken O3–H4; formed C1–O3, C2–H4; activation energy 74.2 ± 0.6 kcal/mol, energy change 14.8 ± 0.6 kcal/mol

CS/[CH:2]=C(/C#[CH:1])C[OH:3] → CS[CH2:2]C1=C=[CH:1][O:3]C1 (rearrangement): broken O3–H4; formed C1–O3, C2–H4; activation energy 102.4 ± 0.6 kcal/mol, energy change 24.6 ± 0.6 kcal/mol

C[C@]1(N)N[CH2:1][C@H:2]1N=O → CC(N)([NH+]=[CH2:1])/[CH:2]=N\[O-] (ring opening): broken C1–C2; activation energy 32.1 ± 0.6 kcal/mol, energy change 16.0 ± 0.6 kcal/mol

C[C@]1(N)NC[C@H:1]1N=[O:2] → CC1(N)NC/[C:1]1=N/[OH:2] ([1,3] hydrogen shift): broken C1–H3; formed O2–H3; activation energy 58.0 ± 0.6 kcal/mol, energy change -13.3 ± 0.6 kcal/mol

C[C@@:1]1([NH2:2])[C@H](N=O)C[NH:3]1 → C[C:1]1=[N:3]CC1N=O.[NH3:2] (loss of ammonia): broken C1–N2, N3–H4; formed N2–H4; activation energy 59.8 ± 0.6 kcal/mol, energy change 14.5 ± 0.6 kcal/mol